Calculated reaction energies (gas phase, electronic energies; products apart; closed-shell steps only; from a machine-learned potential, ±0.6 kcal/mol)

C[SiH:1](F)PC(C=[NH:3])=[NH:2] → C[Si:1]1(F)PC([NH2:2])=C[NH:3]1 (rearrangement): broken Si1-H4; formed Si1-N3, N2-H4; energy change -33 kcal/mol

C[SiH:1](F)[PH:2]C(=[NH:3])[CH:4]=[NH:5] → C[SiH:1](F)[NH:5][C:4]C(=[PH:2])[NH2:3] (rearrangement): broken Si1-P2, C4-H6; formed Si1-N5, N3-H6; energy change 23 kcal/mol

C[SiH](F)[PH:1]C(C=N)=[NH:2] → C[SiH](F)/[P:1]=C(/C=N)[NH2:2] ([1,3] hydrogen shift): broken P1-H3; formed N2-H3; energy change -1 kcal/mol

C[SiH](F)[PH:1][C:2](=N)[CH:3]=[NH:4] → C[SiH](F)[PH2:1].[CH:3]#[N:4].[NH+]#[C-:2] (fragmentation): broken P1-C2, C2-C3, N4-H5; formed P1-H5; energy change 40 kcal/mol

C[SiH](F)[PH:1][C:2](C=N)=[NH:3] → C[SiH](F)[PH2:1].N=C[C:2]#[N:3] (fragmentation): broken P1-C2, N3-H4; formed P1-H4; energy change 16 kcal/mol

C[SiH:1](F)[PH:2][C:3](=N)[CH:4]=[NH:5] → C[SiH:1](F)[N:5]=[CH2:4].N=[C:3]=[PH:2] (fragmentation): broken Si1-P2, C3-C4, N5-H6; formed Si1-N5, C4-H6; energy change 21 kcal/mol